Lowest calculated barriers found (gas phase, electronic energies; reactants and products apart; from a machine-learned potential)

C=P.CC(=O)NC=N
1. CPN/C=N\C(C)=O; barrier 1.36 ± 0.03 eV, reaction energy -1.30 ± 0.02 eV  (addition)
2. C=C(NC=N)OPC; barrier 1.50 ± 0.03 eV, reaction energy -0.42 ± 0.02 eV  (addition)
3. CPO/C(C)=N\C=N; barrier 1.68 ± 0.02 eV, reaction energy -0.62 ± 0.02 eV  (addition)
4. C=PNCNC(C)=O; barrier 1.98 ± 0.09 eV, reaction energy -1.08 ± 0.02 eV  (addition)
5. CPN(C=N)C(C)=O; barrier 2.04 ± 0.02 eV, reaction energy -1.19 ± 0.02 eV  (addition)
6. C=POC(C)NC=N; barrier 2.17 ± 0.02 eV, reaction energy -0.58 ± 0.02 eV  (addition)
7. C=PNC=N.CC=O; barrier 2.70 ± 0.02 eV, reaction energy +0.24 ± 0.02 eV
8. C=PC(C)=O.N=CN; barrier 3.18 ± 0.03 eV, reaction energy +0.45 ± 0.02 eV


C#[N+][O-].N=CC(F)F
1. FC(F)C1NC=NO1; barrier 0.48 ± 0.02 eV, reaction energy -1.86 ± 0.02 eV  ([3+2] cycloaddition)


N=COC(F)(F)F
1. F.O=C(F)F.[C-]#[NH+]; barrier 2.11 ± 0.02 eV, reaction energy +1.23 ± 0.02 eV
2. OC(F)(F)F.[C-]#[NH+]; barrier 2.24 ± 0.02 eV, reaction energy +0.82 ± 0.02 eV
3. N=CF.O=C(F)F; barrier 2.30 ± 0.02 eV, reaction energy +0.37 ± 0.02 eV
4. C#N.OC(F)(F)F; barrier 2.41 ± 0.02 eV, reaction energy +0.16 ± 0.02 eV  (loss of hydrogen cyanide)
5. O=CNC(F)(F)F; barrier 2.87 ± 0.02 eV, reaction energy -0.53 ± 0.02 eV  ([1,3] shift of a group)